Calculated reaction energies (gas phase, electronic energies; reactants and products apart; closed-shell steps only)

O=C1[C@H]2C(Cl)=N[C@@H]12

| product | reaction energy (kJ/mol) | kind |
|---|---|---|
| O=C1C=NC(Cl)=C1 | -198 ± 2 | ring opening |
| ClC1=CC=N1.[C-]#[O+] | 43 ± 2 | retro-[4+1] cycloaddition |
| O=C1[C@@H]2C=N[C@]12Cl | 25 ± 2 | [1,3] shift of a group |


CC(=C=C=O)OC/C(C)=C/N

| product | reaction energy (kJ/mol) | kind |
|---|---|---|
| C=C(C)C(N)C(=C=O)C(C)=O | -91 ± 3 | [3,3] sigmatropic shift |
| C=C1COC(C)=CC(=O)C1N | -92 ± 3 |  |
| CC1=CC(=O)C(N)=C(C)CO1 | -140 ± 3 |  |
| CC(=C=C=O)O[C@H]1[C@@H](C)[C@@H]1N | 53 ± 3 |  |


CCPNC.SC=C=CCl

| product | reaction energy (kJ/mol) | kind |
|---|---|---|
| CCC(S)/C(=C/Cl)PNC | -153 ± 3 |  |


CC1([SiH3])C(O)=CN1CN

| product | reaction energy (kJ/mol) | kind |
|---|---|---|
| C/C([SiH3])=C(O)/C=N/CN | -116 ± 3 | ring opening |
| C/C([SiH3])=C(O)\C=N\CN | -109 ± 3 | ring opening |
| C/C([SiH3])=C(O)/C=N\CN | -97 ± 3 | ring opening |
| CC1([SiH2-])C(O)=C[NH+]1CN | 157 ± 3 | [1,3] hydrogen shift |
| C=N.C[C@]1([SiH3])N=C[C@@H]1O | 66 ± 3 |  |
| C[C@]1([SiH3])[C@@H]2O[C@@H]2N1CN | 43 ± 3 |  |


CC(S)=C=C=O.SC1CCCS1

| product | reaction energy (kJ/mol) | kind |
|---|---|---|
| C/C(S)=C/C(=O)SC1CCCS1 | -201 ± 4 | addition |
| C[C@](S)(C#CO)S[C@H]1CCCS1 | 11 ± 4 | addition |


C=C[C@]1(CN)C[C@@H]1C

| product | reaction energy (kJ/mol) | kind |
|---|---|---|
| C=CC/C(=C\C)CN | -21 ± 2 |  |
| C[C@H]1C[C@]12CN[C@H]2C | 36 ± 2 |  |
| C=C[C@@H]1C[C@@H]1C.C=N | 100 ± 2 |  |


C=C1C[C@H](OC)[C@@]1(C)S

| product | reaction energy (kJ/mol) | kind |
|---|---|---|
| C=C(CCOC)C(C)=S | -23 ± 3 |  |


CC1=C[C@H](C)[C@@]2(O)C(=O)CN12

| product | reaction energy (kJ/mol) | kind |
|---|---|---|
| CC1=CC(C)C(=O)C(=O)CN1 | -42 ± 3 |  |
| CC1=NCC(=O)C(=O)C(C)C1 | -52 ± 3 |  |


NC1OC=C1Cl.O=C=C1C2=NC12

| product | reaction energy (kJ/mol) | kind |
|---|---|---|
| N[C@H]1O[C@@H]2C(=C=O)[C@@H]3[C]N3[C@]12Cl | -209 ± 4 |  |


C=N[C@H](C)C[C@H](N)COC

| product | reaction energy (kJ/mol) | kind |
|---|---|---|
| COC[C@@H]1C[C@@H](C)NCN1 | -44 ± 3 |  |


C#CC1=CC1C

| product | reaction energy (kJ/mol) | kind |
|---|---|---|
| C=C=C=CC=C | -107 ± 1 |  |
| C#CC(=C)C=C | -137 ± 1 |  |
| C=C=C1C=C1C | 13 ± 1 | [1,5] hydrogen shift |
| CC=C=C1C=C1 | 33 ± 1 | [1,5] shift of a group |


CO[C@]12CO[C@H]1C2

| product | reaction energy (kJ/mol) | kind |
|---|---|---|
| C=C(CC=O)OC | -169 ± 1 |  |
| COC1(CO)C=C1 | 18 ± 1 |  |